Computed activation energies (electronic energies, gas phase; relative to separate molecules; closed-shell steps only; from a machine-learned potential)

Reactant: CS(=O)(=O)Cc1ccc(Cl)cc1
Product: C=S(=O)(O)Cc1ccc(Cl)cc1
Barrier: 63.2 ± 0.8 kcal/mol

Reactant: CS(=O)(=O)Cc1ccc(Cl)cc1
Product: O=S1(=O)CC2=CCC(Cl)=CC2C1
Barrier: 91.4 ± 0.8 kcal/mol

Reactant: CC1=COC2C=C12
Product: CC(C=O)=C1C=C1
Barrier: 10.4 ± 0.3 kcal/mol

Reactant: CC1=COC2C=C12
Product: CC=C1C=C1.[C-]#[O+]
Barrier: 61.4 ± 0.3 kcal/mol

Reactant: CC1=COC2C=C12
Product: CC1=C=C=COC1
Barrier: 73.2 ± 0.4 kcal/mol

Reactant: C/N=N/S.CO/C(F)=C/F
Product: CO[C@@H](F)[C@H](F)N(C)N=S
Barrier: 37.9 ± 0.8 kcal/mol

Reactant: C/N=N/S.CO/C(F)=C/F
Product: C=NN(S)C(F)(CF)OC
Barrier: 41.5 ± 0.8 kcal/mol

Reactant: C/N=N/S.CO/C(F)=C/F
Product: C/N=N\[C@@H](F)[C@@](F)(S)OC
Barrier: 44.3 ± 0.7 kcal/mol

Reactant: C/N=N/S.CO/C(F)=C/F
Product: C=NN(S)[C@@H](F)[C@H](F)OC
Barrier: 45.4 ± 0.7 kcal/mol

Reactant: CC(C)(C)[C@@]1(C#N)C[C@@H]1C=S
Product: CC(C)(C)C(C#N)CC=C=S
Barrier: 45.6 ± 2.1 kcal/mol

Reactant: CC(C)(C)[C@@]1(C#N)C[C@@H]1C=S
Product: CC(C)(C)/C(C#N)=C\CC=S
Barrier: 51.8 ± 0.8 kcal/mol

Reactant: CC(C)(C)[C@@]1(C#N)C[C@@H]1C=S
Product: CC(C)(C)C(C#N)/C=C/C=S
Barrier: 51.9 ± 0.8 kcal/mol

Reactant: CC(C)(C)[C@@]1(C#N)C[C@@H]1C=S
Product: CC(C)(C)C(=C=N)CC=C=S
Barrier: 64.0 ± 0.8 kcal/mol

Reactant: CC(C)(C)[C@@]1(C#N)C[C@@H]1C=S
Product: C=C(C)C.N=C=C1CC1C=S
Barrier: 78.2 ± 0.8 kcal/mol

Reactant: CC(C)(C)[C@@]1(C#N)C[C@@H]1C=S
Product: CC(C)(C)[C@@]12C[C@@H]1C(=S)C2=N
Barrier: 95.6 ± 0.9 kcal/mol

Reactant: CONP(C)O.O=N/C=C/F
Product: CONP(O)CC(F)/C=N\O
Barrier: 40.9 ± 0.8 kcal/mol

Reactant: CONP(C)O.O=N/C=C/F
Product: CP(O)NOCC(F)/C=N\O
Barrier: 43.1 ± 0.8 kcal/mol

Reactant: CONP(C)O.O=N/C=C/F
Product: C[C@@H](N=O)[C@H](F)ONP(C)O
Barrier: 60.4 ± 2.1 kcal/mol

Reactant: C#CCCS(C)(=O)=O
Product: C#CC=C.CS(=O)O
Barrier: 56.2 ± 0.6 kcal/mol

Reactant: C#CCCS(C)(=O)=O
Product: C#CCCS(=C)(=O)O
Barrier: 63.7 ± 0.6 kcal/mol

Reactant: C#CCCS(C)(=O)=O
Product: C#CCC=S(C)(=O)O
Barrier: 64.7 ± 0.6 kcal/mol

Reactant: C#CCCS(C)(=O)=O
Product: C=C=COS(=C)(C)=O
Barrier: 80.8 ± 0.6 kcal/mol

Reactant: C#CCCS(C)(=O)=O
Product: C=C1CCS(=C)(=O)O1
Barrier: 81.0 ± 0.6 kcal/mol

Reactant: C#CCCS(C)(=O)=O
Product: CS1(=O)=C(C=O)CC1
Barrier: 83.6 ± 0.6 kcal/mol

Reactant: C#CCCS(C)(=O)=O
Product: C=C1CCS(=O)(=O)C1
Barrier: 84.7 ± 2.1 kcal/mol